Calculated reactions (gas phase, electronic energies; relative to separate molecules; ±3 kJ/mol)

# CC(=O)CC1=CCC1.Cl
  CC(=O)CC1(Cl)CCC1   activation energy 138 kJ/mol
  CC(=O)C[C@@H]1CC[C@H]1Cl   activation energy 159 kJ/mol
  CC(=O)Cl.CC1=CCC1   activation energy 225 kJ/mol
  CC/C=C(\Cl)CC(C)=O   activation energy 278 kJ/mol

# CC(=O)NC1=CCC1.Cl
  CC(=O)N=C1CCC1.Cl   activation energy 48 kJ/mol
  CC(=O)NC1(Cl)CCC1   activation energy 59 kJ/mol
  CC(=O)N[C@@H]1CC[C@H]1Cl   activation energy 167 kJ/mol

# C#N.O=[N+]([O-])C1=CCC1
  [O-][N+]1=C2CCC2N=CO1   activation energy 120 kJ/mol
  N#CC1CC/C1=[N+](/[O-])O   activation energy 245 kJ/mol

# C#N.Clc1ccc(C2=CCC2)cc1
  N=CC1(c2ccc(Cl)cc2)C=CC1   activation energy 166 kJ/mol
  ClC1=C[C@@H]2N=C[C@H]1C=C2C1=CCC1   activation energy 185 kJ/mol
  N#CC1C=C(Cl)C=CC1=C1CCC1   activation energy 214 kJ/mol
  N=CC1C=C(Cl)C=C=C1C1=CCC1   activation energy 422 kJ/mol

# C#N.OB(O)C1=CCC1
  N=CC1CC=C1B(O)O   activation energy 152 kJ/mol
  N=CC1(B(O)O)C=CC1   activation energy 159 kJ/mol
  C=NC1CC=C1B(O)O   activation energy 187 kJ/mol
  N=C[C@]1(B(O)O)[C@@H]2C[C@@H]21   activation energy 235 kJ/mol

# C#N.COC1=CCC1
  COC1=CCC1C=N   activation energy 144 kJ/mol
  [C-]#[N+]C1(OC)CCC1   activation energy 157 kJ/mol
  C=NC1CC=C1OC   activation energy 199 kJ/mol